Isomers, calculated energies in kcal/mol (gas phase, electronic energies; best shapes found; ±0.9 kcal/mol)

| isomer | energy |
|---|---|
| C=C1C/C1=C/BC/C(N)=C\SC | 0.0 |
| CSCC(N)CB1C=C2CC2=C1 | 23.1 |
| CSCC(=[NH2+])C[BH-]1C=C2CC2=C1 | 32.3 |